Computed activation energies (gas phase, no zero-point energy; relative to separate molecules; closed-shell steps only; ±0.6 kcal/mol)

Reactions of O=c1ccc(O)ns1
- O=c1ccc(=O)s[nH]1: activation energy 41.0 kcal/mol  ([1,3] hydrogen shift)
- OC1=C=CC(O)=NS1: activation energy 65.1 kcal/mol  ([1,3] hydrogen shift)

Reactions of O=C1OCC2[BH2-][S+]12
- O=COCC1BS1: activation energy 37.0 kcal/mol
- O=C1OCCBS1: activation energy 38.9 kcal/mol
- O=CSC1BOC1: activation energy 47.4 kcal/mol
- BO[C@@]12OC[C@@H]1S2: activation energy 53.8 kcal/mol
- O=CC1[BH2-][S+]1C=O: activation energy 87.3 kcal/mol

Reactions of CC(=O)P(O)O.CSC1=COC1
- CSC1(OP(O)C(C)=O)COC1: activation energy 37.8 kcal/mol  (addition)
- CO[C@@](C)([C@H]1OCC1=S)P(O)O: activation energy 65.9 kcal/mol

Reactions of C/C=C(C#N)/C(CC)=N\CC
- C=N/C(CC)=C(/C#N)C(C)C: activation energy 65.5 kcal/mol  ([1,5] shift of a group)